Calculated reaction path (gas phase, electronic energies; machine-learned potential, ±0.7 kcal/mol)

CC1(C)COC(=O)C(=O)N1 → CC1(C)COC(=O)C(O)=N1 ([1,3] hydrogen shift)

Start (Å)
C -0.70 1.47 -0.33
C 0.00 0.32 0.38
C 0.23 0.65 1.84
C 1.34 -0.00 -0.27
O 1.18 -0.43 -1.63
C 0.25 -1.39 -1.89
O 0.16 -1.87 -2.97
C -0.72 -1.78 -0.75
O -1.38 -2.79 -0.83
N -0.78 -0.91 0.29
H -0.12 2.39 -0.24
H -1.68 1.63 0.11
H -0.84 1.26 -1.39
H 0.74 -0.17 2.35
H -0.72 0.83 2.34
H 0.84 1.55 1.94
H 1.97 0.88 -0.32
H 1.84 -0.78 0.29
H -1.49 -1.10 0.98

Saddle point (Å), 45.5 kcal/mol above the start
C 0.93 0.33 1.40
C -0.22 0.32 0.39
C -1.45 1.00 0.96
C 0.17 0.99 -0.91
O 1.20 0.29 -1.63
C 1.04 -1.03 -1.85
O 1.75 -1.64 -2.59
C -0.02 -1.66 -0.99
O -0.48 -2.85 -1.08
N -0.55 -1.06 0.04
H 1.15 1.35 1.71
H 1.83 -0.10 0.97
H 0.66 -0.25 2.28
H -2.28 0.96 0.26
H -1.23 2.04 1.20
H -1.76 0.50 1.88
H 0.59 1.98 -0.73
H -0.71 1.08 -1.56
H -1.07 -2.28 0.00

Product (Å), +7.1 kcal/mol from the start
C 0.96 0.36 1.37
C -0.22 0.38 0.40
C -1.40 1.13 1.00
C 0.15 1.03 -0.92
O 1.16 0.29 -1.62
C 0.98 -1.04 -1.72
O 1.68 -1.72 -2.40
C -0.11 -1.60 -0.83
O -0.42 -2.86 -1.15
N -0.64 -1.01 0.15
H 1.22 1.38 1.66
H 1.83 -0.11 0.92
H 0.69 -0.19 2.26
H -2.26 1.09 0.34
H -1.14 2.17 1.18
H -1.68 0.67 1.95
H 0.56 2.02 -0.78
H -0.74 1.10 -1.56
H -1.08 -3.14 -0.51

Changing bonds at start, saddle and product (Å; atoms numbered as listed): N10–H19 1.01, 1.33, 2.28; O9–H19 2.48, 1.36, 0.97